Lowest calculated barriers found (gas phase, electronic energies; products apart)

From O=NCC1=C(S)SN1
  N=C(CN=O)C(=S)S   barrier 24.0 ± 2.1 kcal/mol   reaction energy -20.5 ± 0.6 kcal/mol
  O=[NH+]CC1=C([S-])SN1   barrier 25.9 ± 2.1 kcal/mol   reaction energy +12.1 ± 2.1 kcal/mol
  ON1CC12NSC2=S   barrier 31.2 ± 2.1 kcal/mol   reaction energy -1.4 ± 0.6 kcal/mol

---

From CN(C)C(=O)C(N)CO
  C=O.CN(C)/C(O)=C/N   barrier 49.0 ± 0.6 kcal/mol   reaction energy +46.0 ± 0.6 kcal/mol
  CNC.NC1COC1=O   barrier 53.3 ± 0.6 kcal/mol   reaction energy +30.3 ± 0.6 kcal/mol
  CN(C)/C(O)=C(\N)CO   barrier 69.1 ± 0.7 kcal/mol   reaction energy +25.4 ± 0.6 kcal/mol
  CN(C)C(=O)/C=C/O.N   barrier 80.5 ± 0.6 kcal/mol   reaction energy +13.4 ± 0.6 kcal/mol
  C[NH+](C)/C([O-])=C(\N)CO   barrier 82.9 ± 0.7 kcal/mol   reaction energy +32.7 ± 0.6 kcal/mol
  C=O.CN(C)C(=O)CN   barrier 88.1 ± 0.6 kcal/mol   reaction energy +23.5 ± 0.6 kcal/mol
  C=NC.NC(C=O)CO   barrier 88.2 ± 0.7 kcal/mol   reaction energy +38.3 ± 0.6 kcal/mol

---

From CON(C)/C(F)=C/O
  C/N=C(/F)CO.C=O   barrier 25.5 ± 0.6 kcal/mol   reaction energy -26.3 ± 0.6 kcal/mol